Isomers, calculated energies in eV (electronic energies, gas phase; best shapes found; from a machine-learned potential, ±0.03 eV)

CB(C)CC(C)(C)C < CCB(C)C(C)(C)C < CBC(C)C(C)(C)C
0.00, 0.20, 0.55

C[C@@]12CC[C@@H](NS1)S2 < CC1(S)CCC=NS1 < CC/C=N\SC(C)=S < CC(=S)CC/C=N\S < CC12CCCN=S1S2
0.00, 0.23, 0.67, 0.97, 1.00

CC1=NC(C)(N)CCC1 < CC/C=C(C)\N=C(\C)N < CCC/C(C)=N\C(C)=N < CC(=N)CCCC(C)=N
0.00, 0.43, 0.52, 0.58

C=C1C[C@@H](C)N[C@@]1(C)C(N)N < C=C(C)C(C)(/N=C/C)C(N)N < C[C@@]1(C(N)N)N[C@H]2C[C@]1(C)C2 < C=CNC(C)(C(=C)C)C(N)N < [CH-]=C[NH2+]C(C)(C(=C)C)C(N)N
0.00, 0.56, 0.66, 0.72, 3.56

CON1CC=C(C)C1=O < COn1ccc(C)c1O < CO[N+]1=CCC(C)=C1[O-]
0.00, 0.59, 1.40

CC(C)(Br)C(S)Cl < CC(C)(S)C(Cl)Br < CC(C)(Br)[CH-][SH+]Cl
0.00, 0.06, 1.38